Loss of hydrogen, calculated barrier (gas phase, electronic energies; closed-shell steps only)

(barrier; kcal/mol)
OCCC(Cl)Cl → O=CCC(Cl)Cl.[H][H]: 95 ± 1
COCC(O)=C=N → COCC(=O)C#N.[H][H]: 67 ± 1
CC[C@H](C)[C@H]1O[C@@H](O)[C@@H]1N → CC[C@H](C)[C@H](C=N)O[C]O.[H][H]: 92 ± 1
CC(C)C(Cl)Cl → CC(C)=C(Cl)Cl.[H][H]: 126 ± 2
F[SiH2]OC1OCCCO1 → F[Si@H]1O[C@@H]2OCC[C@H]1O2.[H][H]: 75 ± 1
C=C(N)[SiH2]C → C=[SiH]C(=C)N.[H][H]: 91 ± 1
C=CO[C@](C)(Cl)O[Si@@H](C)CC → CC[Si@@]1(C)C=CO[C@](C)(Cl)O1.[H][H]: 86 ± 2
OB(O)C(Cl)Cl → OB1OC1(Cl)Cl.[H][H]: 112 ± 1
COCC(Cl)Cl → COC=C(Cl)Cl.[H][H]: 112 ± 1
OCC(Cl)Cl → O=CC(Cl)Cl.[H][H]: 97 ± 1
CC(C)(Cl)C(O)Cl → CC(C)(Cl)C(=O)Cl.[H][H]: 91 ± 1
CCC(Cl)Cl → C=CC(Cl)Cl.[H][H]: 128 ± 1